Isomers, calculated energies in kJ/mol (gas phase, electronic energies; best shapes found; ±2 kJ/mol)

isomer,energy
O=C1NCNCO1,0
C=NCNC(=O)O,19
OC1=NCNCO1,46
O=C=NCNCO,54

isomer,energy
C=C=C1CC=NC1,0
C#CC(=C)CC=N,61
C#CC1(C)C=NC1,109
C#C[C@@]12CN[C@@H]1C2,164
C#C[C@]12[CH-][C@H]1[NH2+]C2,416

isomer,energy
CC1=C([SiH3])CCN1,0
CC1([SiH3])C=CCN1,52
CC(=N)C1([SiH3])CC1,71
CC1=[NH+][CH-]CC1[SiH3],159
C=[NH+][C-](C)C(=C)[SiH3],184

isomer,energy
O=C(O)C(=S)CC(S)Br,0
O[C@@]1(Br)O[C@@H](S)CC1=S,45
O[C@@]1(Br)O[C@@H](S)C=C1S,46
O=C(Br)C(=S)CC(O)S,59
OC(O)(Br)C(=S)CC=S,83
O[C@@]1(Br)O[C@@H]2C[C@@]1(S)S2,97
C=C(S)C(O)(Br)OC=S,110

isomer,energy
CC1(C)C(=O)CCC1=O,0
CC/C(O)=C(\C)C=C=O,128
CCC(=O)C1(C)CC1=O,163

isomer,energy
C=C1PC(C)=C1C,0
C=CC1(C)P=C1C,49
C=C=C(C)C(C)=P,67
C=C1[C@]2(C)P[C@]12C,110